Isomers by computed energy, kJ/mol (electronic energies, gas phase; best shapes found; machine-learned potential)

isomer,energy
CC1=C=CC=C(Cl)N=C1C,0
C=C1N=C(Cl)CC=C=C1C,42 ± 3
CC1=C(C)N=C(Cl)CC#C1,79 ± 3

isomer,energy
CC(C)[C@H](C)[C@H](Cl)OCN,0
CC(C)C(Cl)CCOCN,8 ± 3
CC(C)[C@@H](Cl)[C@@H](C)OCN,8 ± 3

isomer,energy
CC1=NOC(C)C1,0
CC1=NOCCC1,25 ± 2
C/C=C/C(C)=N\O,41 ± 2
CC1=[N+]([O-])C(C)C1,91 ± 2
CCC1ON=C1C,95 ± 2
CC/C=C(/C)N=O,111 ± 2

isomer,energy
CCC(=O)Cl,0
C=C(O)CCl,80 ± 2
C=C(Cl)CO,101 ± 2
OC1(Cl)CC1,125 ± 1